Easiest reactions found, calculated (electronic energies, gas phase; reactants and products apart; closed-shell steps only)

Start: CO[C@@]1(F)CS[C@@H]1C
→ COC1=CSC1C.F: barrier 55 ± 1 kcal/mol, energy change 21 ± 1 kcal/mol
→ C=CC(F)(CS)OC: barrier 61 ± 2 kcal/mol, energy change 6 ± 1 kcal/mol
→ C=C(F)OC.CC=S: barrier 73 ± 2 kcal/mol, energy change 30 ± 1 kcal/mol
→ COC[C@@]1(F)S[C@@H]1C: barrier 76 ± 1 kcal/mol, energy change 11 ± 1 kcal/mol
→ COC1(F)CCSC1: barrier 89 ± 1 kcal/mol, energy change -13 ± 1 kcal/mol
→ CCSC(C)C(=O)F: barrier 107 ± 2 kcal/mol, energy change -24 ± 1 kcal/mol

---

Start: C#CC#CC.NO
→ C#C/[C-]=C(/C)[NH2+]O: barrier 31 ± 1 kcal/mol, energy change 28 ± 1 kcal/mol
→ CC#C/C=C/ON: barrier 48 ± 1 kcal/mol, energy change -30 ± 1 kcal/mol
→ CC=C=C=CON: barrier 55 ± 1 kcal/mol, energy change -16 ± 1 kcal/mol